Calculated relative energies of isomers, kJ/mol (gas phase, electronic energies; best shapes found; ±3 kJ/mol)

| isomer | energy |
|---|---|
| CN[C@]1(C)CCO[C@H]1C | 0 |
| C=C[C@@](C)(NC)[C@H](C)O | 39 |
| CN[C@@]1(C)[C@H](C)O[C@@H]1C | 51 |

| isomer | energy |
|---|---|
| C/C(F)=C/C(C)CO[SiH3] | 0 |
| C[C@@H]1CO[C@@](C)(F)[C@@H]1[SiH3] | 19 |
| CC(=O)[C@H]([SiH3])[C@H](C)CF | 38 |
| C=C(C)[C@@H]([SiH3])[C@@](C)(O)F | 52 |
| C[C@H](F)[C@H]([SiH3])[C@H](C)C=O | 55 |
| C/C(F)=C(/[SiH3])C(C)CO | 94 |
| C=C(F)[C@H]([SiH3])[C@H](C)CO | 109 |
| C=C(F)OCC(C)C[SiH3] | 116 |

| isomer | energy |
|---|---|
| CC(=O)OCNC(C)C | 0 |
| CC(=O)CONC(C)C | 202 |
| CC(C)NOC(C)C=O | 218 |
| C=C(CO)ONC(C)C | 256 |
| CC(C)NOC1(C)CO1 | 276 |
| [CH2-]/[O+]=C(/C)ONC(C)C | 479 |

| isomer | energy |
|---|---|
| CC(=O)/N=C(/F)N(C)C | 0 |
| C/N=C(F)/N=C(/C)OC | 70 |
| C=[N+](C)[C-](F)/N=C(/C)O | 189 |